Reactions found by calculation (electronic energies, gas phase; products apart; from a machine-learned potential, ±0.6 kcal/mol)

CC(C)/C(=C/[OH:1])[NH:2][NH2:3]>>CC(C)C(C=[O:1])=[NH:2].[NH3:3]
broken O1–H4, N2–N3; formed N3–H4
activation energy 32.5 kcal/mol, ΔE = -18.3 kcal/mol

CC(C)/C(N[NH2:2])=[CH:1]/O>>CC(C)/C(=[NH+]/[NH-:2])[CH2:1]O
broken N2–H3; formed C1–H3
activation energy 49.0 kcal/mol, ΔE = 12.3 kcal/mol